Easiest reactions found, calculated (gas phase, electronic energies; products apart; from a machine-learned potential)

reactant: COC(=O)C(Br)CCN
product: CO.O=C1NCCC1Br
barrier: 43.9 ± 0.6 kcal/mol
reaction energy: 5.9 ± 0.6 kcal/mol

reactant: COC(=O)C(Br)CCN
product: Br.COC(=O)/C=C/CN
barrier: 58.7 ± 0.6 kcal/mol
reaction energy: 17.2 ± 0.6 kcal/mol

reactant: COC(=O)C(Br)CCN
product: COC(=O)CC(Br)CN
barrier: 64.8 ± 0.6 kcal/mol
reaction energy: -3.1 ± 0.6 kcal/mol

reactant: COC(=O)C(Br)CCN
product: CO/C(O)=C(\Br)CCN
barrier: 73.2 ± 0.6 kcal/mol
reaction energy: 22.8 ± 0.6 kcal/mol

reactant: COC(=O)C(Br)CCN
product: C=CN.CO/C(O)=C\Br
barrier: 73.9 ± 0.6 kcal/mol
reaction energy: 50.9 ± 0.6 kcal/mol

reactant: COC(=O)C(Br)CCN
product: C=O.NCCC(Br)C=O
barrier: 82.8 ± 0.6 kcal/mol
reaction energy: 33.5 ± 0.7 kcal/mol

reactant: COC(=O)C(Br)CCN
product: CO.NCCC(Br)=C=O
barrier: 83.2 ± 0.6 kcal/mol
reaction energy: 46.0 ± 0.6 kcal/mol

reactant: COC(=O)C(Br)CCN
product: C=N.COC(=O)C(C)Br
barrier: 106.0 ± 0.7 kcal/mol
reaction energy: 22.2 ± 0.6 kcal/mol

reactant: CCCC1(C)ON1C
product: CCCC(=O)N(C)C
barrier: 39.4 ± 2.1 kcal/mol
reaction energy: -56.7 ± 0.6 kcal/mol

reactant: CCCC1(C)ON1C
product: C=NC(C)(O)CCC
barrier: 49.2 ± 0.6 kcal/mol
reaction energy: -41.7 ± 0.6 kcal/mol

reactant: CCCC1(C)ON1C
product: C=C(CCC)N(C)O
barrier: 62.4 ± 0.6 kcal/mol
reaction energy: -2.3 ± 0.6 kcal/mol

reactant: CCCC1(C)ON1C
product: CC/C=C(\C)N(C)O
barrier: 62.4 ± 0.6 kcal/mol
reaction energy: -1.9 ± 0.6 kcal/mol